Lowest calculated barriers found (gas phase, electronic energies; products apart, ions in contact; closed-shell steps only)

Reactant: CN(C=O)C(=N)C=N
Product: C/N=C(/N)C=N.[C-]#[O+]
Reaction energy: +0.40 ± 0.02 eV
Barrier: 2.46 ± 0.02 eV

Reactant: CN(C=O)C(=N)C=N
Product: C=NC(=N)C=N.C=O
Reaction energy: +1.83 ± 0.02 eV
Barrier: 3.88 ± 0.03 eV

Reactant: CN1COP(C(C)(O)F)CO1
Product: CC(=O)P1CON(C)CO1.F
Reaction energy: +0.25 ± 0.03 eV
Barrier: 1.81 ± 0.03 eV

Reactant: CN1COP(C(C)(O)F)CO1
Product: C=C(O)P1CON(C)CO1.F
Reaction energy: +0.74 ± 0.03 eV
Barrier: 2.41 ± 0.03 eV

Reactant: CN1COP(C(C)(O)F)CO1
Product: C=NCOP(CO)C(C)(O)F
Reaction energy: -0.98 ± 0.03 eV
Barrier: 2.55 ± 0.04 eV

Reactant: CN1COP(C(C)(O)F)CO1
Product: CNCOP(C=O)C(C)(O)F
Reaction energy: -1.14 ± 0.03 eV
Barrier: 2.58 ± 0.03 eV

Reactant: CN1COP(C(C)(O)F)CO1
Product: CN[C@@H]1OCP([C@@](C)(O)F)O1
Reaction energy: -1.86 ± 0.03 eV
Barrier: 3.43 ± 0.03 eV

Reactant: C#COCC#CC1NCSN1
Product: C=C=C(C=C=O)C1NCSN1
Reaction energy: -2.18 ± 0.03 eV
Barrier: 0.85 ± 0.03 eV

Reactant: C#COCC#CC1NCSN1
Product: C#COCC#CC(N=C)NS
Reaction energy: +0.57 ± 0.03 eV
Barrier: 2.23 ± 0.09 eV

Reactant: C#COCC#CC1NCSN1
Product: C#COCC#C/C=N/SCN
Reaction energy: +0.03 ± 0.03 eV
Barrier: 2.42 ± 0.03 eV

Reactant: CNCCC(N)=C=S
Product: CNCCC(=N)C=S
Reaction energy: -0.33 ± 0.03 eV
Barrier: 2.35 ± 0.09 eV

Reactant: N#C[CH-]C(N)C#N
Product: N#C/C=C\N.[C-]#N
Reaction energy: -0.68 ± 0.02 eV
Barrier: 0.51 ± 0.02 eV

Reactant: N#C[CH-]C(N)C#N
Product: N.N#C/[C-]=C\C#N
Reaction energy: +0.25 ± 0.02 eV
Barrier: 1.47 ± 0.02 eV

Reactant: N#C[CH-]C(N)C#N
Product: N#CC(N)C#C[NH-]
Reaction energy: +1.32 ± 0.02 eV
Barrier: 4.22 ± 0.03 eV

Reactant: CC1(N=S)CC1
Product: CC1=NSCC1
Reaction energy: -1.96 ± 0.09 eV
Barrier: 0.84 ± 0.09 eV

Reactant: COC[C@@]1(CS)CC[C@]1(C)O
Product: C=C1CCC1(CS)COC.O
Reaction energy: +0.77 ± 0.03 eV
Barrier: 3.24 ± 0.03 eV

Reactant: COC[C@@]1(CS)CC[C@]1(C)O
Product: COCC(CS)CCC(C)=O
Reaction energy: -0.56 ± 0.03 eV
Barrier: 3.32 ± 0.03 eV

Reactant: COC[C@@]1(CS)CC[C@]1(C)O
Product: CCC(CS)(COC)C(C)=O
Reaction energy: -0.50 ± 0.03 eV
Barrier: 3.36 ± 0.03 eV

Reactant: CCC1(C#COO)CN1
Product: CCC1(C=C2OO2)CN1
Reaction energy: -0.74 ± 0.03 eV
Barrier: 2.65 ± 0.03 eV